Calculated relative energies of isomers, eV (electronic energies, gas phase; best shapes found; machine-learned potential)

isomer,energy
CCNC(=S)/N=C(/C)Br,0.00
C=C(Br)NC(=S)NCC,0.30 ± 0.03
CCNC1=NC(C)(Br)S1,0.49 ± 0.03
CC/N=C(S)\N=C(\C)Br,0.58 ± 0.03
C/C=[NH+]\C([S-])=N/C(C)Br,1.35 ± 0.03

isomer,energy
CNCCC(C)C=C=N,0.00
CNCCC(C)C#CN,0.48 ± 0.03
C[C@H]1CCN(C)[C@H]1[C]N,0.52 ± 0.03

isomer,energy
C=C(C#N)C(=O)Cl,0.00
N#CC1=C(Cl)OC1,1.29 ± 0.02
N#CC1[CH-][O+]=C1Cl,3.45 ± 0.09

isomer,energy
N=C/C(S)=N\C(O)F,0.00
FC1NC(=S)CNO1,0.70 ± 0.03
FC1(S)CNOC=N1,1.15 ± 0.03
FC1N=C(S)CNO1,1.15 ± 0.03
O=NCC(S)/N=C/F,2.14 ± 0.03
O=NCC(S)/N=C\F,2.20 ± 0.03

isomer,energy
O=C1CCCC1CO,0.00
OC[C@H]1CC=C[C@H]1O,0.71 ± 0.01
C=CC/C(O)=C/CO,1.30 ± 0.01
OC[C@H]1C[C@@H]2C[C@]12O,1.90 ± 0.01

isomer,energy
CCC(COC)C(C)=S,0.00
C=C(S)C(CCC)OC,0.06 ± 0.03
C=C(S)C(CC)COC,0.20 ± 0.03